Computed reactions and barriers (gas phase, no zero-point energy; products apart; ±0.5 kcal/mol)

C/C=C1/C[NH:1][CH:2]1[SH:3] → C/C=C(/C[NH2:1])[CH:2]=[S:3] (rearrangement): broken N1-C2, S3-H4; formed N1-H4; energy change -13.9 kcal/mol, Ea = 28.6 kcal/mol

C/[CH:1]=C1/CN[CH:2]1[SH:3] → C[CH:1](C1=[CH:2]NC1)[SH:3] ([1,3] shift of a group): broken C2-S3; formed C1-S3; energy change +3.5 kcal/mol, Ea = 43.1 kcal/mol

C(=C1\CN[CH:2]1[SH:3])/[CH3:1] → C(C1=[CH:2]NC1)=[CH2:1].[SH2:3] (loss of hydrogen sulfide): broken C1-H4, C2-S3; formed S3-H4; energy change +21.6 kcal/mol, Ea = 47.6 kcal/mol